Computed reactions and barriers (gas phase, no zero-point energy; relative to separate molecules; products apart, ions in contact; closed-shell steps only; from a machine-learned potential)

Fc1ccc(C(C[OH:3])[CH:1]=[OH+:2])cc1 → Fc1ccc(C2C[O+:3]=[CH:1]2)cc1.[OH2:2] (loss of water): broken C1–O2, O3–H4; formed C1–O3, O2–H4; activation energy 158 ± 4 kJ/mol; ΔE = 55 ± 4 kJ/mol

[OH+]=[CH:2][CH:1](C[OH:7])[c:3]1cc[c:4](F)[cH:5][cH:6]1 → [OH+]=[CH:2][C@@:3]12C=C[C@@:4]3(F)[CH2:5][C@@H:6]1[C@@H:1]2C[O:7]3 (rearrangement): broken C1–C2, O7–H8; formed C1–C6, C2–C3, C4–O7, C5–H8; activation energy 371 ± 4 kJ/mol; ΔE = 77 ± 4 kJ/mol

OCC(c1cc[c:2](F)[cH:3][cH:4]1)[CH:1]=[OH+] → OC[C@H]1C2=C[CH+][C@@:2]3(F)[C@@H:3]([C@@H:1]1O)[C@@H:4]23 (rearrangement): formed C1–C3, C2–C4; activation energy 395 ± 4 kJ/mol; ΔE = 258 ± 4 kJ/mol

* * *

C=C(CC([CH3:1])=[S:2])C(C)(N)CC → C=C(CC(=[CH2:1])[SH:2])C(C)(N)CC ([1,3] hydrogen shift): broken C1–H3; formed S2–H3; activation energy 263 ± 3 kJ/mol; ΔE = 21 ± 3 kJ/mol

C=C(CC(C)=S)[C:1](C)([NH2:2])[CH2:3]C → C=C(CC(C)=S)[C:1](C)=[NH:2].C[CH3:3] (loss of ethane): broken C1–C3, N2–H4; formed C3–H4; activation energy 424 ± 3 kJ/mol; ΔE = 47 ± 3 kJ/mol

* * *

O=[C:3]=[C:4]1CC1P.OC(C#[C:2]F)=[O:1] → O=[C:3]1[O:1]C(O)=C=[C:2](F)[C@:4]12C[C@@H]2P ([4+2] cycloaddition): formed O1–C3, C2–C4; activation energy 29 ± 4 kJ/mol; ΔE = -180 ± 4 kJ/mol

O=C(O)[C:1]#[C:2]F.O=[C:3]=[C:4]1CC1P → O=C(O)[C:1]1=[C:2](F)[C:3](=O)[C@@:4]12C[C@@H]2P ([2+2] cycloaddition): formed C1–C4, C2–C3; activation energy 109 ± 4 kJ/mol; ΔE = -272 ± 4 kJ/mol

* * *

C[N:1]1C(=O)CNC[C:2]1(C)[NH2:3] → C[NH:1]C(=O)CNC[C:2](C)=[NH:3] (rearrangement): broken N1–C2, N3–H4; formed N1–H4; activation energy 253 ± 3 kJ/mol; ΔE = 39 ± 3 kJ/mol

C[N:1]1[C:2](=O)CNC[C:3]1(C)[NH2:4] → C/[N:1]=[C:3](\C)CNC[C:2](=O)[NH2:4] (rearrangement): broken N1–C2, C3–N4; formed C2–N4; activation energy 263 ± 3 kJ/mol; ΔE = 46 ± 3 kJ/mol

CN1C(=[O:1])[CH2:2]NCC1(C)N → CN1C([OH:1])=[CH:2]NCC1(C)N ([1,3] hydrogen shift): broken C2–H3; formed O1–H3; activation energy 288 ± 3 kJ/mol; ΔE = 99 ± 3 kJ/mol

CN1C(=O)CNC[C:1]1([CH3:2])[NH2:3] → CN1C(=O)CNC[C:1]1=[CH2:2].[NH3:3] (loss of ammonia): broken C1–N3, C2–H4; formed N3–H4; activation energy 322 ± 3 kJ/mol; ΔE = 65 ± 3 kJ/mol

CN1C(=O)CNC[C:1]1([CH3:2])[NH2:3] → CN1C(=O)CNC[C:1]1=[NH:3].[CH4:2] (loss of methane): broken C1–C2, N3–H4; formed C2–H4; activation energy 365 ± 9 kJ/mol; ΔE = 37 ± 3 kJ/mol

* * *

C[N:1]1C[C@](F)(Br)[C@H:2]1[OH:3] → C[NH:1]CC(F)(Br)[CH:2]=[O:3] (rearrangement): broken N1–C2, O3–H4; formed N1–H4; activation energy 165 ± 3 kJ/mol; ΔE = -28 ± 2 kJ/mol

O[C@@H]1[C@@](F)(Br)[CH2:3][N:2]1[CH3:1] → O[C@H]([C@@](F)(Br)[CH3:3])[N:2]=[CH2:1] (rearrangement): broken C1–H4, N2–C3; formed C3–H4; activation energy 270 ± 9 kJ/mol; ΔE = -45 ± 2 kJ/mol

CN1C[C@:1](F)([Br:2])[C@H:3]1O → CN1C[C:1](F)=[C:3]1O.[BrH:2] (loss of hydrogen bromide): broken C1–Br2, C3–H4; formed Br2–H4; activation energy 273 ± 2 kJ/mol; ΔE = 126 ± 2 kJ/mol

CN1[C@H](O)[C@@:2](F)([Br:3])[CH2:1]1 → CN1C(O)[C:2](F)=[CH:1]1.[BrH:3] (loss of hydrogen bromide): broken C1–H4, C2–Br3; formed Br3–H4; activation energy 275 ± 3 kJ/mol; ΔE = 130 ± 2 kJ/mol

CN1C[C@@:1](Br)([F:2])[C@H:3]1O → CN1C[C@@H:1](Br)[C@@:3]1(O)[F:2] (rearrangement): broken C1–F2, C3–H4; formed C1–H4, F2–C3; activation energy 347 ± 3 kJ/mol; ΔE = -35 ± 2 kJ/mol

* * *

CSC(C)(C[O:1][CH2:2][OH:3])NP → CSC(C)(C[OH:1])NP.[CH2:2]=[O:3] (loss of formaldehyde): broken O1–C2, O3–H4; formed O1–H4; activation energy 198 ± 3 kJ/mol; ΔE = 68 ± 3 kJ/mol

C[S:1][C:2](C)(COCO)[NH:3]P → C/[C:2](COCO)=[N:3]\P.C[SH:1] (loss of methanethiol): broken S1–C2, N3–H4; formed S1–H4; activation energy 207 ± 3 kJ/mol; ΔE = 74 ± 3 kJ/mol

C[S:1][C:2](COCO)(NP)[CH3:3] → C[SH:1].OCOC[C:2](NP)=[CH2:3] (loss of methanethiol): broken S1–C2, C3–H4; formed S1–H4; activation energy 226 ± 3 kJ/mol; ΔE = 85 ± 3 kJ/mol

CS[C:1](C)([CH2:2]OCO)[NH:3]P → CS/[C:1](C)=[N:3]/P.OCO[CH3:2] (fragmentation): broken C1–C2, N3–H4; formed C2–H4; activation energy 442 ± 3 kJ/mol; ΔE = 54 ± 3 kJ/mol